Lowest calculated barriers found (gas phase, electronic energies; relative to separate molecules; machine-learned potential, ±2 kJ/mol)

From C=C/C=C/OC.O=C(O)C1CO1
→ CO/C=C/[C@@H](C)OC(=O)[C@H]1CO1: barrier 136 kJ/mol   ΔE = -62 kJ/mol
→ C=C[C@@H](COC)OC(=O)[C@H]1CO1: barrier 190 kJ/mol   ΔE = -30 kJ/mol
→ COC=C=CCC(O)(O)C1CO1: barrier 229 kJ/mol   ΔE = 59 kJ/mol